Calculated reactions (gas phase, no zero-point energy; relative to separate molecules; closed-shell steps only; ±0.6 kcal/mol)

**N#CC1=CCCSO1**
* C=CC(=O)C#N.C=S, barrier 38.9 kcal/mol
* N#CC(=O)CCC=S, barrier 54.1 kcal/mol
* C=C/C=C(/C#N)OS, barrier 75.6 kcal/mol


**CC1(O)OCC2=CCCN1O2**
* C=CC(=O)COC(C)(O)N=C, barrier 21.1 kcal/mol
* CC(=O)OCC1=CCCNO1, barrier 38.1 kcal/mol
* C=C(O)N1CCC=C(CO)O1, barrier 52.9 kcal/mol
* C.O=C1OCC2=CCCN1O2, barrier 82.9 kcal/mol
* CC1(O)OC=C2[CH-]CCN1[OH+]2, barrier 87.2 kcal/mol


**C=[N+]1[BH2-][C@@](C)(C2=C[C@H]2C)C1**
* C=[N+]1[BH2-]C(C)=C2[C@@H](C1)[C@H]2C, barrier 30.1 kcal/mol


**C1=NN2CNC(=N1)C2**
* C1=NC2(CN=N1)CN2, barrier 14.4 kcal/mol
* C=C1N=CN=NCN1, barrier 18.7 kcal/mol
* N=C=NC12CN1CN2, barrier 58.8 kcal/mol
* C1=NC23[CH-][N+]2(CN3)N1, barrier 72.7 kcal/mol
* C1=N[N+]23[CH-]C2(N1)NC3, barrier 76.0 kcal/mol


**CSC1CNO1.N#CC(=C=O)N1NS1**
* N=C(CSC1CNO1)C(=C=O)N1NS1, barrier 76.9 kcal/mol


**C#CN(OC)SCC**
* C=C=NSCC.C=O, barrier 23.2 kcal/mol
* C=C=NOC.CC=S, barrier 31.6 kcal/mol